Calculated reactions, lowest barriers found (gas phase, no zero-point energy; relative to separate molecules; machine-learned potential, ±0.9 kcal/mol)

reaction, reaction energy, barrier (kcal/mol)
C/C=C\C(F)(F)F.c1ccncc1>>C[C@@H]1[C@H](C(F)(F)F)[C@@H]2C=C[C@H]1N=C2,-5.2,29.7
C/C=C\C(F)(F)F.c1ccncc1>>C=C[C@@H]([C@H]1C=CN=CC1)C(F)(F)F,9.2,52.0
C/C=C\C(F)(F)F.c1ccncc1>>C=C[C@@H]([C@H]1C=CC=NC1)C(F)(F)F,10.3,53.4
C/C=C\C(F)(F)F.c1ccncc1>>FC(F)(F)/C=C\CC1C=CCC=N1,9.5,73.2
C#C/C=C\C=C\c1ccncc1>>C1=CC=CC(c2ccncc2)C=1,17.7,38.9